Partners for ClCc1ccco1: lowest computed barriers found (electronic energies, gas phase; relative to the pair in contact; products in contact; from a machine-learned potential, ±0.6 kcal/mol)

- methoxide → CO.Cl[CH-]c1ccco1 (barrier 1 kcal/mol, reaction energy -3 kcal/mol)
- hydroxide → Cl[CH-]c1ccco1.O (barrier 4 kcal/mol, reaction energy -3 kcal/mol)
- hydronium → C=C1C=CC=[O+]1.Cl.O (barrier 10 kcal/mol, reaction energy 3 kcal/mol)
- ammonium → ClCC1=[O+]CC=C1.N (barrier 16 kcal/mol, reaction energy 10 kcal/mol)
- acetylium → C=C=O.ClCC1=[O+]CC=C1 (barrier 23 kcal/mol, reaction energy 10 kcal/mol)
- methoxymethyl cation → C=O.C[o+]1cccc1CCl (barrier 27 kcal/mol, reaction energy 17 kcal/mol)